Loss of hydrogen sulfide, calculated reaction energy (gas phase, no zero-point energy; products apart; closed-shell steps only; ±2 kJ/mol)

(reaction energy; kJ/mol)
NC(S)N1CCCP1 → N=CN1CCCP1.S: +32
COC(O)(S)CP → COC(=O)CP.S: -33
C=C(O)SC(C)(O)S → C=C(O)SC(C)=O.S: +6
C=CC(O)(S)CCC → C=CC(=O)CCC.S: +28
COC(O)(S)CP → CO/C(O)=C/P.S: +64
C[C@H](S)[C@H](C)Br → C/C=C(\C)Br.S: +91